Calculated barriers (gas phase, electronic energies; closed-shell steps only; machine-learned potential, ±0.8 kcal/mol)

reaction, barrier (kcal/mol)
CSC(C)(CN)C(C)(C)CO -> CSCC(CN)C(C)(C)CO | 92.6